C=C(C)CF with 6 partners: lowest computed barriers found (gas phase, electronic energies; relative to separate molecules; closed-shell steps only; ±0.5 kcal/mol)

phenol: CC(C)(CF)C1C=CC=CC1=O, barrier 34 kcal/mol, ΔE -4 kcal/mol
hydrogen fluoride: CC(C)(F)CF, barrier 43 kcal/mol, ΔE -18 kcal/mol
hydrogen cyanide: C/C(=C/F)CC=N, barrier 37 kcal/mol, ΔE -10 kcal/mol
phosphaethene: CPC/C(C)=C\F, barrier 16 kcal/mol, ΔE -31 kcal/mol
trimethylamine: CCC(C)(CF)N(C)C, barrier 82 kcal/mol, ΔE -21 kcal/mol
silane: CC(CF)C[SiH3], barrier 49 kcal/mol, ΔE -30 kcal/mol